[1,5] shift of a group: 12 computed examples (gas phase, electronic energies; closed-shell steps only; machine-learned potential)

barrier, reaction energy in kJ/mol
- CC1=C(CN)B(N)S1 → C/C([S-])=C1\C[NH2+]B1N: 154 ± 3, 90 ± 3
- CC1=C=C([SiH3])N=CC1 → CC1CC#CC([SiH3])=N1: 315 ± 2, 61 ± 2
- C=C/N=C(/C)NF → CC(=N)/N=C\CF: 174 ± 9, -193 ± 2
- [O-]CC(Br)C1CCC1 → [CH2-][C@H]1CCOC[C@H]1Br: 296 ± 9, 97 ± 2
- [O-]C[C@H](Br)[C@@H]1CO1 → [O-][C@H]1COC[C@@H]1Br: 73 ± 2, -94 ± 2
- [O-]CC(Br)C1CC1 → [CH2-][C@H]1COC[C@@H]1Br: 177 ± 2, 92 ± 2
- CCC1=C(C(Cl)=C=N)CC1 → C=C1CC/C1=C(\Cl)C(C)=N: 277 ± 3, -56 ± 3
- CSC1=C(C)C1=O → COC1=C(C)C1=S: 279 ± 9, 62 ± 2
- CC(C(=O)O)=C1CC1 → C=C1COC(O)=C1C: 168 ± 1, -15 ± 1
- CO/C(C#CC=S)=N/CS → C=NC(=C=C(S)C=S)OC: 124 ± 3, 30 ± 3
- O=C1N=C(Br)[C@H]2C[C@@H]12 → BrC1=CCC2OC2=N1: 222 ± 2, 201 ± 2
- C=C1OC1=C=C(C)/N=C(\C)[SiH3] → C=C1OC#CC(C)=NC1(C)[SiH3]: 172 ± 3, -15 ± 3